Isomers, calculated energies in kJ/mol (electronic energies, gas phase; best shapes found; ±2 kJ/mol)

| isomer | energy |
|---|---|
| CC1=CCCOC1CCl | 0 |
| C/C(=C/CC=O)CCCl | 13 |
| C/C(=C\CCl)CCC=O | 14 |
| C=C/C=C(/C)C(O)CCl | 42 |
| CC(=C/CCO)/C=C/Cl | 45 |
| C[C@@H]1[C@@H]2CCO[C@H]1[C@H]2Cl | 47 |

| isomer | energy |
|---|---|
| CC1CC=CC(=S)O1 | 0 |
| CC(=O)CCC#CS | 114 |
| CC(O)CC=C=C=S | 159 |
| C=CCC=C=C(O)S | 192 |
| CC1CC=C=C(S)O1 | 217 |

| isomer | energy |
|---|---|
| C=C/C=C(\C(C)=O)C(=O)O | 0 |
| CC=C=C(C(C)=O)C(=O)O | 56 |
| C=C(O)C(=C=CC)C(=O)O | 99 |
| C=CC1=C(C(=O)O)C1(C)O | 169 |

| isomer | energy |
|---|---|
| C[C@H]1[C@@H]2CC[C@H]1NN2 | 0 |
| C=CC1CCCNN1 | 56 |
| C=C/C=N/NCCC | 68 |
| C=C/C=N\NCCC | 77 |
| C=CC1CC[CH-]N[NH2+]1 | 353 |

| isomer | energy |
|---|---|
| CC1=CC(=O)C(Br)(OP)C1 | 0 |
| C=C(C)C(P)C(=O)C(=O)Br | 62 |
| C[C@@]12C[C@@](Br)(O1)C(=O)[C@H]2P | 112 |
| C[C@@]1(C=P)C[C@](Br)(C=O)O1 | 144 |
| C[C@@]12C[C@@](Br)(O1)[C@@]1(O)P[C@H]12 | 164 |

| isomer | energy |
|---|---|
| CC1(N)CCCC1=O | 0 |
| CCCC(=O)C(C)=N | 44 |
| CC(=N)CCCC=O | 65 |
| C[C@@]12CCC[C@]1(O)N2 | 79 |
| C=CCC(C)(N)C=O | 96 |
| C[C@@]1(N)C[C@H]2C[C@]21O | 175 |